Lowest calculated barriers found (gas phase, electronic energies; products apart; closed-shell steps only; from a machine-learned potential)

**CC1(C)ONCC(F)O1**
→ CC1(C)OC=CNO1.F: barrier 224 ± 3 kJ/mol; reaction energy 69 ± 3 kJ/mol  (loss of hydrogen fluoride)
→ C=N.CC(C)=O.O=CF: barrier 250 ± 3 kJ/mol; reaction energy -27 ± 3 kJ/mol
→ CC1(C)OC(F)C[NH+]1[O-]: barrier 267 ± 9 kJ/mol; reaction energy 67 ± 3 kJ/mol  ([1,2] shift of a group)
→ C=C(C)ONCC(O)F: barrier 270 ± 3 kJ/mol; reaction energy 59 ± 3 kJ/mol
→ CC(C)(O)OC(F)C=N: barrier 278 ± 9 kJ/mol; reaction energy -111 ± 3 kJ/mol
→ CC1(C)O[C@@H](N)[C@H](F)O1: barrier 319 ± 3 kJ/mol; reaction energy -168 ± 3 kJ/mol

* * *

**ON/C=C\S**
→ N=CC=S.O: barrier 114 ± 1 kJ/mol; reaction energy -103 ± 2 kJ/mol  (loss of water)
→ O/N=C/C=S.[H][H]: barrier 218 ± 2 kJ/mol; reaction energy 87 ± 2 kJ/mol  (loss of hydrogen)
→ SCC1NO1: barrier 296 ± 2 kJ/mol; reaction energy 24 ± 2 kJ/mol
→ [O-]NCC=[SH+]: barrier 315 ± 8 kJ/mol; reaction energy 147 ± 9 kJ/mol  ([1,3] hydrogen shift)

* * *

**C=NC1=COC1=O**
→ C=NC(=C=O)C=O: barrier 16 ± 2 kJ/mol; reaction energy -45 ± 2 kJ/mol  (ring opening)
→ C#CN=C.O=C=O: barrier 193 ± 2 kJ/mol; reaction energy -43 ± 2 kJ/mol  (retro-[2+2] cycloaddition)
→ O=C1OC2CN=C12: barrier 223 ± 2 kJ/mol; reaction energy 124 ± 2 kJ/mol  (ring closure (ring of 4))

* * *

**C[C@@]1(F)C[C@H]([SiH3])C1=O**
→ CC1(F)CC=C1O[SiH3]: barrier 160 ± 2 kJ/mol; reaction energy -37 ± 2 kJ/mol  ([1,3] shift of a group)
→ C=C(C)F.O=C=C[SiH3]: barrier 229 ± 2 kJ/mol; reaction energy 63 ± 2 kJ/mol  (retro-[2+2] cycloaddition)
→ CC(F)(C=O)CC=[SiH2]: barrier 229 ± 2 kJ/mol; reaction energy 91 ± 2 kJ/mol
→ C=C[SiH3].CC(F)=C=O: barrier 234 ± 2 kJ/mol; reaction energy 183 ± 2 kJ/mol  (retro-[2+2] cycloaddition)
→ C=C1CC([SiH3])C1=O.F: barrier 265 ± 2 kJ/mol; reaction energy 61 ± 2 kJ/mol  (loss of hydrogen fluoride)
→ CC1=CC([SiH3])C1=O.F: barrier 277 ± 2 kJ/mol; reaction energy 57 ± 2 kJ/mol  (loss of hydrogen fluoride)
→ CC1(F)CC([SiH3])=C1O: barrier 320 ± 2 kJ/mol; reaction energy 38 ± 2 kJ/mol  ([1,3] hydrogen shift)